Calculated relative energies of isomers, kcal/mol (gas phase, electronic energies; best shapes found; ±0.7 kcal/mol)

C=CC(=N)Cl  0
C=C/C=N\Cl  26
ClCC1C=N1  31
ClN1C=CC1  49

C[C@H]1CCO[C@]1(F)C(=O)F  0
C=C[C@H](C)[C@@](O)(F)C(=O)F  10
C/C(CCO)=C(/F)C(=O)F  17
C[C@H]1CCO[C@]12OC2(F)F  27
CC(CC=O)/C(F)=C(\O)F  27
C[C@@]12CCO[C@]1(F)[C@@]2(O)F  41

C=C1C=C2N=CCC=C2C1  0
C=C=CC1=N[C@H]2C[C@H]2C1=C  45
C=C=CC1=C2CC2CC=N1  68
C=C=CC1=NCCC2C=C12  81

N#CCC(=O)C#N  0
N#C/C=C(/O)C#N  2
N#CC(=O)C=C=N  14
[C-]#[N+]C(=O)CC#N  14
C=C=NC(=O)C#N  22

C1=CN=C2OC=CC2C1  0
C=C/C=N\c1ccco1  9
C=C=C/N=C1\CC=CO1  34